Calculated reactions, lowest barriers found (electronic energies, gas phase; relative to separate molecules; products apart, ions in contact; closed-shell steps only; machine-learned potential)

N=C1CC1(F)C(F)=C=O

| product | barrier (kJ/mol) | reaction energy (kJ/mol) |
|---|---|---|
| C=C1NC(=O)C(F)=C1F | 80 ± 3 | -280 ± 3 |
| N=C1CC(F)=C(F)C1=O | 123 ± 3 | -246 ± 3 |
| O=C1N[C]CC(F)=C1F | 157 ± 3 | -125 ± 3 |
| C=C(C#[NH+])/C(F)=C(/[O-])F | 170 ± 3 | -41 ± 3 |
| F.N=C1C=C1C(F)=C=O | 254 ± 3 | 55 ± 3 |


C=NC/C(C)=C(\C)COCl

| product | barrier (kJ/mol) | reaction energy (kJ/mol) |
|---|---|---|
| C=C(COCl)C1(C)CN1C | 186 ± 3 | 57 ± 3 |
| C=NCC(=C)C1(C)CO1.Cl | 223 ± 9 | -61 ± 3 |
| C=NCC(=C)C(=C)C.OCl | 249 ± 3 | 58 ± 3 |
| C=C1CNCC1(C)COCl | 255 ± 3 | -56 ± 3 |
| C=[NH+][CH-]/C(C)=C(\C)COCl | 282 ± 3 | 88 ± 3 |
| C[C@H]1C=NC[C@@]1(C)COCl | 285 ± 3 | -99 ± 3 |
| CC1=C(COCl)CCNC1 | 371 ± 3 | -78 ± 3 |


CC(=O)C(Cl)Br.[SiH3]C1=CCO1

| product | barrier (kJ/mol) | reaction energy (kJ/mol) |
|---|---|---|
| C=C(O[C@]1([SiH3])CCO1)[C@@H](Cl)Br | 133 ± 3 | -38 ± 3 |
| C/C(O[C@H]1CO[C@@H]1[SiH3])=C(\Cl)Br | 168 ± 3 | -10 ± 3 |
| C[C@H](O[C@]1([SiH3])C=CO1)[C@H](Cl)Br | 188 ± 3 | -33 ± 3 |


CN[C@](O)(Br)[C@@](F)(NC)OC

| product | barrier (kJ/mol) | reaction energy (kJ/mol) |
|---|---|---|
| CN[C@@](F)(OC)[C@@]([O-])(Br)[NH2+]C | 135 ± 3 | 36 ± 3 |
| C/N=C(\F)C(O)(Br)NC.CO | 269 ± 3 | 56 ± 3 |
| C/N=C(\Br)C(F)(NC)OC.O | 270 ± 3 | 46 ± 3 |
| C/N=C(/Br)C(F)(NC)OC.O | 290 ± 3 | 69 ± 3 |


CCOC1=NC1.Nc1[nH]ncc1O

| product | barrier (kJ/mol) | reaction energy (kJ/mol) |
|---|---|---|
| CCO[C@]1([C@]2(N)NN=CC2=O)CN1 | 89 ± 4 | -82 ± 4 |
| CCO/C(=N/C)Oc1cn[nH]c1N | 217 ± 4 | -186 ± 4 |


[SiH3][C@]12CCNC[C@H]1CC2

| product | barrier (kJ/mol) | reaction energy (kJ/mol) |
|---|---|---|
| [SiH3]C12CC[NH2+]C[C-]1CC2 | 322 ± 3 | 313 ± 3 |
| C=C1CNCCC1(C)[SiH3] | 412 ± 9 | -25 ± 3 |
| C=NC[C@H]1CC[C@]1(C)[SiH3] | 456 ± 3 | 60 ± 3 |


CC(=C=S)N=O.CC(C)=CN=N

| product | barrier (kJ/mol) | reaction energy (kJ/mol) |
|---|---|---|
| C/C(C#[S+])=N\O.CC(C)=C=N[NH-] | 231 ± 9 | 228 ± 9 |


C#COC/C(C)=C(/C)C=C

| product | barrier (kJ/mol) | reaction energy (kJ/mol) |
|---|---|---|
| C=CC(C)(C=C=O)C(=C)C | 79 ± 2 | -155 ± 2 |
| C=C/C(C)=C1\COC(=C)C1 | 334 ± 2 | -188 ± 2 |


CNOC(C)NO

| product | barrier (kJ/mol) | reaction energy (kJ/mol) |
|---|---|---|
| CNOC(C)[NH2+][O-] | 183 ± 2 | 82 ± 2 |
| C/C=N\O.CNO | 241 ± 2 | 37 ± 2 |
| C=N.CC(O)NO | 262 ± 2 | -78 ± 2 |
| CNOC(C)=N.O | 281 ± 2 | -145 ± 2 |
| C=CONC.NO | 313 ± 2 | 113 ± 2 |
| CNOC(O)NC | 340 ± 2 | -132 ± 2 |


N#CP1C=CC1

| product | barrier (kJ/mol) | reaction energy (kJ/mol) |
|---|---|---|
| C=C/C=P/C#N | 97 ± 2 | -3 ± 2 |
| [C-]#[N+]P1C=CC1 | 163 ± 2 | 52 ± 2 |
| C#N.C1=CP=C1 | 300 ± 2 | 239 ± 2 |


C=CCC(C=C)COC

| product | barrier (kJ/mol) | reaction energy (kJ/mol) |
|---|---|---|
| C=CCC/C=C/COC | 189 ± 2 | -2 ± 2 |
| C=C/C=C\OC.C=CC | 243 ± 2 | 65 ± 2 |
| COCC1=CCC(C)C1 | 283 ± 2 | -92 ± 2 |
| COC[C@H]1C=CC[C@H]1C | 299 ± 2 | -82 ± 2 |


C=C(F)C1(/C=C/C)CSC1

| product | barrier (kJ/mol) | reaction energy (kJ/mol) |
|---|---|---|
| C=C[C@H]1C2(CSC2)[C@]1(C)F | 237 ± 3 | 28 ± 3 |
| C=C[C@H]1C2(CSC2)[C@@]1(C)F | 263 ± 3 | 26 ± 3 |
| C#CC.CC(F)=C1CSC1 | 289 ± 3 | 140 ± 3 |
| C#CC1(/C=C/C)CSC1.F | 310 ± 3 | 116 ± 3 |
| C#CF.CCC=C1CSC1 | 366 ± 3 | 239 ± 3 |